Ring closure (ring of 5): 4 computed examples (gas phase, electronic energies; machine-learned potential)

barrier, reaction energy in kcal/mol
- N#CC(=C=N)C=C=S → N#CC1=C=[NH+]C([S-])=C1: 30.4 ± 2.1, 1.9 ± 0.6
- C#CN/C(C)=C(/O)OCBr → CC1=[NH+][C-]=CC1(O)OCBr: 51.1 ± 0.7, 13.9 ± 0.7
- C[C@@H]1C=C=C[C@@H](NO)C1 → CC1CC2C=[C-]C1[NH+]2O: 27.6 ± 0.6, 20.9 ± 0.6
- CC(=S)CC(F)N(C)N → CN1[NH2+][C@@](C)([S-])C[C@@H]1F: 13.3 ± 0.6, 12.0 ± 0.6